Computed barriers and reaction energies (electronic energies, gas phase; products apart; closed-shell steps only)

reactant: [N-]=[N+:4]=[N:3][C:2](=O)[CH:1]1CCCC1
product: N#[N:4].O=[C:2]=[N:3][CH:1]1CCCC1
bonds: broken C1–C2, N3–N4; formed C1–N3
barrier: 1.16 ± 0.03 eV
reaction energy: -2.36 ± 0.03 eV

reactant: O=C(C1CCC[CH2:1]1)[N:2]=[N+]=[N-:3]
product: O=C1[C@@H]2CCC[C@@H:1]2[N:2]1N=[NH:3]
bonds: broken C1–H4; formed C1–N2, N3–H4
barrier: 3.48 ± 0.03 eV
reaction energy: +0.64 ± 0.03 eV

reactant: NC[C@@H]1CCC[C@@H:1]1[O:2][N+:3](=O)[O-:4]
product: NCC1CCC[C:1]1=[O:2].O=[N:3][OH:4]
bonds: broken C1–H5, O2–N3; formed O4–H5
barrier: 1.95 ± 0.04 eV
reaction energy: -1.05 ± 0.03 eV

reactant: NC[C@@H]1CC[CH2:1][C@@H]1O[N+](=[O:2])[O-:3]
product: NC[C@@H]1CC[C@H:1]2[C@@H]1ON([OH:3])[O:2]2
bonds: broken C1–H4; formed C1–O2, O3–H4
barrier: 3.52 ± 0.09 eV
reaction energy: +0.18 ± 0.03 eV

reactant: N#C[C@H]1CCC[C@H:1]1[O:2][N+:3](=O)[O-:4]
product: N#CC1CCC[C:1]1=[O:2].O=[N:3][OH:4]
bonds: broken C1–H5, O2–N3; formed O4–H5
barrier: 1.91 ± 0.04 eV
reaction energy: -0.99 ± 0.03 eV

reactant: N#C[C@H]1CC[CH2:1][C@H:2]1[O:3][N+](=O)[O-:4]
product: N#CC1CC[CH:1]=[CH:2]1.[O-][N+](=[O:3])[OH:4]
bonds: broken C1–H5, C2–O3; formed O4–H5
barrier: 2.00 ± 0.03 eV
reaction energy: +0.65 ± 0.03 eV

reactant: CO[C@@H]1CCC[C@@H]1P(=O)([OH:1])[OH:2]
product: COC1CCCC1P(=O)([O-:1])[OH2+:2]
bonds: broken O1–H3; formed O2–H3
barrier: 1.95 ± 0.03 eV
reaction energy: +1.28 ± 0.03 eV

reactant: O[P:1](O)([C@H]1CCC[C@H]1[O:3][CH3:4])=[O:2]
product: O[P:1]1(O)([O:2][CH3:4])C2CCCC2[O:3]1
bonds: broken O3–C4; formed P1–O3, O2–C4
barrier: 3.51 ± 0.03 eV
reaction energy: +0.77 ± 0.03 eV

reactant: CO[C@H:2]1[C@@H:1](P(O)(O)=[O:4])CC[CH2:3]1
product: CO/[CH:2]=[CH:3]/CC[CH:1]=P(O)(O)[OH:4]
bonds: broken C1–C2, C3–H5; formed O4–H5
barrier: 3.73 ± 0.03 eV
reaction energy: +2.62 ± 0.03 eV

reactant: CO[C@H]1[C@@H]([P:2](O)(O)=[O:3])CC[CH2:1]1
product: COC1C2CC[CH:1]1[O:3][PH:2]2(O)O
bonds: broken C1–H4; formed C1–O3, P2–H4
barrier: 5.72 ± 0.03 eV
reaction energy: +2.10 ± 0.03 eV